Easiest reactions found, calculated (electronic energies, gas phase; reactants and products apart; closed-shell steps only)

reaction, reaction energy, barrier (eV)
O=C1C=C(c2cccs2)C(=O)N1.S>>O=C1C/C(=C2/SC=CC2S)C(=O)N1,-0.16 ± 0.04,1.51 ± 0.10
O=C1C=C(c2cccs2)C(=O)N1.S>>O=C1C=C(c2cccs2)C(O)(S)N1,0.16 ± 0.04,1.58 ± 0.04
O=C1C=C(c2cccs2)C(=O)N1.S>>O=C1NC(=O)C(S)/C1=C1\CC=CS1,-0.13 ± 0.04,1.67 ± 0.04
O=C1C=C(c2cccs2)C(=O)N1.S>>NC(=O)/C=C(\C(=O)S)c1cccs1,0.25 ± 0.04,1.78 ± 0.04
O=C1C=C(c2cccs2)C(=O)N1.S>>O=C1NC(=O)[C@H](c2cccs2)[C@H]1S,-0.56 ± 0.04,2.28 ± 0.04
C/C=N/C(F)(NCO)OC>>C/C=N/C(=N/CO)OC.F,0.57 ± 0.03,1.30 ± 0.03
C/C=N/C(F)(NCO)OC>>C=N.CO/C(F)=N/C(C)O,0.86 ± 0.03,2.04 ± 0.03
C/C=N/C(F)(NCO)OC>>C/C=N/C(N)(F)OC.C=O,0.74 ± 0.03,2.23 ± 0.03
C/C=N/C(F)(NCO)OC>>CO[C@]1(F)NCO[C@H](C)N1,-0.48 ± 0.03,2.33 ± 0.03
C/C=N/C(F)(NCO)OC>>C=NC(F)(/N=C/C)OC.O,0.70 ± 0.03,2.44 ± 0.03
C/C=N/C(F)(NCO)OC>>C/C=N/C(F)=N\CO.CO,0.93 ± 0.03,2.77 ± 0.03
CCCCC(N)S>>CCCCC([NH3+])[S-],0.93 ± 0.02,1.35 ± 0.02
CCCCC(N)S>>CCCCC=N.S,0.69 ± 0.02,1.70 ± 0.02
CCCCC(N)S>>CCC/C=C/N.S,0.77 ± 0.02,2.07 ± 0.02
CCCCC(N)S>>CCC/C=C/S.N,0.66 ± 0.02,3.23 ± 0.02
CCCCC(N)S>>CCCC.NC=S,0.24 ± 0.02,3.26 ± 0.02
F.O=C1C=C(C(F)(F)F)C(=O)N1>>O=C1NC(O)(F)C=C1C(F)(F)F,0.08 ± 0.04,1.47 ± 0.04
F.O=C1C=C(C(F)(F)F)C(=O)N1>>O=C1C=C(C(F)(F)F)C(O)(F)N1,0.06 ± 0.04,1.56 ± 0.04
F.O=C1C=C(C(F)(F)F)C(=O)N1>>O=C1NC(=O)[C@H](C(F)(F)F)[C@H]1F,-0.45 ± 0.04,2.27 ± 0.04
F.O=C1C=C(C(F)(F)F)C(=O)N1>>O=C1CC(F)(C(F)(F)F)C(=O)N1,-0.46 ± 0.04,2.39 ± 0.04
CC(C)C(F)CN>>CC(C)=CCN.F,0.64 ± 0.02,2.57 ± 0.02
CC(C)C(F)CN>>CC(C)/C=C\N.F,0.49 ± 0.02,2.64 ± 0.02
CC(C)C(F)CN>>CC(C)[C-](F)C[NH3+],3.09 ± 0.02,3.17 ± 0.02
O=C1C=C(C(=O)O)C(=O)N1.O=[N+]([O-])O>>O=C1NC(=O)[C@]2(C(=O)O)ON(O)O[C@H]12,0.01 ± 0.04,1.35 ± 0.04
O=C1C=C(C(=O)O)C(=O)N1.O=[N+]([O-])O>>O=C(O)[C@H]1C(=O)NC(=O)[C@@H]1O[N+](=O)[O-],-0.50 ± 0.04,1.54 ± 0.04
O=C1C=C(C(=O)O)C(=O)N1.O=[N+]([O-])O>>O=C1C=C(C(=O)O)C2(N1)OON(O)O2,2.60 ± 0.04,2.64 ± 0.04
O=C1C=C(C(=O)O)C(=O)N1.O=[N+]([O-])O>>O=C1C=C(C2(O)OON(O)O2)C(=O)N1,2.63 ± 0.04,2.66 ± 0.04
NC1=CC(=O)NC1=O.O=CO>>NC1(OC=O)CC(=O)NC1=O,-0.37 ± 0.03,1.02 ± 0.03
NC1=CC(=O)NC1=O.O=CO>>N=C1C(=O)NC(=O)C1C(O)O,0.20 ± 0.03,1.41 ± 0.03
NC1=CC(=O)NC1=O.O=CO>>N=C1C(=O)NC(=O)C1OCO,0.99 ± 0.03,3.18 ± 0.03
C=C(C)C1=CC(=O)NC1=O.Cl>>CC(C)=C1C(=O)NC(=O)C1Cl,-0.64 ± 0.03,1.30 ± 0.03
C=C(C)C1=CC(=O)NC1=O.Cl>>C/C(CCl)=C1/CC(=O)NC1=O,-0.70 ± 0.03,1.46 ± 0.03
C=C(C)C1=CC(=O)NC1=O.Cl>>C=C(C)C1(Cl)CC(=O)NC1=O,-0.43 ± 0.03,1.77 ± 0.04
C=C(C)C1=CC(=O)NC1=O.Cl>>CC(CCl)C1=CC(=O)NC1=O,-0.63 ± 0.03,1.98 ± 0.03
C=C(C)C1=CC(=O)NC1=O.Cl>>C=C(C)[C@H]1C(=O)NC(=O)[C@@H]1Cl,-0.39 ± 0.03,2.25 ± 0.03